Easiest reactions found, calculated (electronic energies, gas phase; products apart; machine-learned potential, ±1.7 kJ/mol)

Start: C=CC(CC)(CCC)OC
* C/C=C(\CC)CCC.C=O, Ea = 192 kJ/mol, energy change 35 kJ/mol  (loss of formaldehyde)
* C/C=C(/CC)CCC.C=O, Ea = 210 kJ/mol, energy change 34 kJ/mol  (loss of formaldehyde)
* C/C=C(\CCC)OC.C=C, Ea = 449 kJ/mol, energy change 84 kJ/mol  (loss of ethylene)